Isomers, calculated energies in kcal/mol (electronic energies, gas phase; best shapes found; from a machine-learned potential)

CC/C(C(C)=S)=C(/C)C(=O)F  0
CCC(=C=S)C(C)(C)C(=O)F  5 ± 1
CCC1(C=S)COC(F)=C1C  20 ± 1
CCC1=C(C)C(F)(OC)C1=S  27 ± 1
CCC(=C=S)/C(C)=C(/F)OC  38 ± 1

BrC1CCNS1  0
NC/C=C\SBr  6 ± 1
C=NSC(C)Br  12 ± 1
Br[C-]1CC[NH2+]S1  66 ± 1

C=C[C@H]1C[C@H]1O  0
O[C@@H]1C[C@H]2C[C@H]21  4 ± 1
C1CC1C1CO1  10 ± 1
OCC1[C@@H]2C[C@@H]12  18 ± 1

c1coc([C@@H]2[C@@H]3C[C@@H]32)c1  0
C1=CO/C(=C/C2C=C2)C1  24 ± 1
C1=CO/C(=C\C2C=C2)C1  24 ± 1

C=CSCC=O  0
OCC1C=CS1  9 ± 1
C=COCC=S  17 ± 1
C1S[C@@H]2CO[C@H]12  18 ± 1

F/C=C/C=C/C(F)F  0
FC(F)[C@H]1C=C[C@@H]1F  9 ± 1
FC1C=C(C(F)F)C1  10 ± 1
FC(F)[C@H]1[C@@H]2[C@H](F)[C@@H]12  24 ± 1

C/N=C1\C=CC=C1F  0
CNC1=C(F)C=C=C1  57 ± 2
CNC1=C=CC=C1F  58 ± 2
C#C/C=C(/F)[C]NC  59 ± 2
CNC1C#CC=C1F  85 ± 2

C=C[C@@H]1CC[Si@H]1C  0
C1C[SiH2]C2(C1)CC2  0
C=C/C(=C\C)[SiH2]C  2 ± 1
C=CC(C=C)[SiH2]C  7 ± 1
C=CC1([SiH2]C)CC1  11 ± 1
C=C=C(CC)[SiH2]C  12 ± 1

CCN1[C@H](C)CCC[C@@H]1Cl  0
CCN1CCCCC1CCl  9 ± 1
CCNCCCC/C=C\Cl  26 ± 1
CCCCN(/C=C\Cl)CC  28 ± 1

CC(=C/PO)/C=C/Cl  0
CC1=C[C@@H](Cl)P[C@H]1O  0
C/C(C=O)=C/C(P)Cl  11 ± 1